Computed reactions, easiest found (gas phase, no zero-point energy; products apart; closed-shell steps only; from a machine-learned potential, ±3 kJ/mol)

Reactant: C=NC(C)(CN)NC(C)(C)N
Product: C=NC(C)(CN)N=C(C)C.N
Barrier: 240 kJ/mol
Reaction energy: +37 kJ/mol

Reactant: C=NC(C)(CN)NC(C)(C)N
Product: C=NC(C)(N)CN.CC(C)=N
Barrier: 262 kJ/mol
Reaction energy: +27 kJ/mol

Reactant: C=NC(C)(CN)NC(C)(C)N
Product: C=NC(C)(CN)NC(=C)C.N
Barrier: 317 kJ/mol
Reaction energy: +46 kJ/mol

Reactant: C=NC(C)(CN)NC(C)(C)N
Product: CN1N(C(C)(C)N)C1(C)CN
Barrier: 339 kJ/mol
Reaction energy: +106 kJ/mol